Isomers by computed energy, kJ/mol (electronic energies, gas phase; best shapes found; ±2 kJ/mol)

O=C1CCC1Cl < O=CC1(Cl)CC1 < ClC1OC12CC2
0, 25, 157

---

CC(=N)OC(N)=O < C=C(NO)C(N)=O < CC1(C(N)=O)NO1 < CC1(C(=N)O)NO1 < C[C@]12ON1[C@@]2(N)O
0, 209, 224, 278, 391

---

CC12COB1CC[SiH2]C2 < C=C1C[SiH2]CCB1CO < C=C=C[SiH2]CCBCO < C#CC[SiH2]CCBCO
0, 123, 286, 302

---

CC(O)CCNC(=S)CF < C[C@H](O)[C@H]1CN[C@@]1(S)CF < C[C@H](O)[C@H]1C[NH2+][C@@]1([S-])CF
0, 92, 137

---

CCC(S)C#N < C/C=C/C(=N)S < C/C=C(/N)C=S < C=C/C(N)=C\S < C[C@H]1C(=N)[C@@H]1S
0, 41, 48, 66, 152

---

COCC(C)C(=N)N < COCC(C)=C(N)N < COC/C(C)=C(\[NH-])[NH3+]
0, 40, 224